Lowest calculated barriers found (electronic energies, gas phase; products apart; closed-shell steps only; from a machine-learned potential)

# CC1(C)C(=O)COC1O
* CC(C)(C=O)C(=O)CO, ΔE = 8 ± 1 kcal/mol   activation energy 45 ± 1 kcal/mol
* CC(C)=C(O)COC=O, ΔE = 5 ± 1 kcal/mol   activation energy 50 ± 1 kcal/mol
* CC(C)=C(O)OCC=O, ΔE = 27 ± 1 kcal/mol   activation energy 69 ± 1 kcal/mol
* C=C(C)C(O)OCC=O, ΔE = 26 ± 1 kcal/mol   activation energy 79 ± 1 kcal/mol
* CC(C)C(=O)COC=O, ΔE = -1 ± 1 kcal/mol   activation energy 85 ± 1 kcal/mol
# CC1=C(Br)CCCC1
* C=C.C=C(C)C(=C)Br, ΔE = 48 ± 1 kcal/mol   activation energy 69 ± 1 kcal/mol
* CC1=C(CBr)CCC1, ΔE = 2 ± 1 kcal/mol   activation energy 82 ± 1 kcal/mol
* C=CCC(C)C(=C)Br, ΔE = 25 ± 1 kcal/mol   activation energy 92 ± 1 kcal/mol
* C=CCC(Br)C(=C)C, ΔE = 23 ± 1 kcal/mol   activation energy 92 ± 1 kcal/mol
# C=C[Si@]1(C)C[C@@H]1[SiH3]
* C=C[SiH](C)CC=[SiH2], ΔE = 14 ± 1 kcal/mol   activation energy 44 ± 1 kcal/mol
* C=C[SiH](C)C(=C)[SiH3], ΔE = -6 ± 1 kcal/mol   activation energy 62 ± 2 kcal/mol
* C[Si@]12CC[SiH2][C@H]1C2, ΔE = -22 ± 1 kcal/mol   activation energy 69 ± 1 kcal/mol
* C[Si]1(CC[SiH3])C=C1, ΔE = 8 ± 1 kcal/mol   activation energy 75 ± 1 kcal/mol
* C=C=[Si](C)CC[SiH3], ΔE = 24 ± 1 kcal/mol   activation energy 80 ± 1 kcal/mol
# CC(C)(S)OCN
* CC(C)=S.NCO, ΔE = 14 ± 1 kcal/mol   activation energy 38 ± 1 kcal/mol
* C=C(C)OCN.S, ΔE = 18 ± 1 kcal/mol   activation energy 50 ± 1 kcal/mol
* C=C(C)S.NCO, ΔE = 18 ± 1 kcal/mol   activation energy 67 ± 1 kcal/mol
* CC(CS)OCN, ΔE = 3 ± 1 kcal/mol   activation energy 83 ± 1 kcal/mol
* C.CC(=S)OCN, ΔE = 3 ± 1 kcal/mol   activation energy 92 ± 2 kcal/mol